Calculated relative energies of isomers, kcal/mol (electronic energies, gas phase; best shapes found; machine-learned potential)

O=C(O)/C(=C/O)CO  0.0
O=CC(CO)C(=O)O  0.5 ± 0.3
O=C(O)[C@@H]1CO[C@H]1O  12.3 ± 0.3

C=C1CC(=C)C(O)C1=O  0.0
C=C1CC(C)(C=O)C1=O  8.7 ± 0.4
C=C(C=O)CC(C)=C=O  9.5 ± 0.4
C=C(C=O)COC#CC  51.1 ± 0.4

CC/C=C/C(C)CO[SiH3]  0.0
CC[C@@]1([SiH3])C[C@@H](C)CO1  15.2 ± 0.6
CC/C([SiH3])=C/C(C)CO  22.2 ± 0.6
CC[C@@H]([SiH3])[C@H]1OC[C@@H]1C  30.9 ± 0.6

C/C(N)=C(C)/N=C/O  0.0
CC(=N)/C(C)=N/CO  9.0 ± 0.6
C=C(N)/C(C)=N/CO  11.7 ± 0.6
CC1=C(N)CN1CO  32.2 ± 0.6
C=C([N-]CO)C(C)=[NH2+]  39.9 ± 0.6

N/N=C1/C=C(N)C(O)(S)SS1  0.0
NNC1=CC(N)(C(O)=S)SS1  3.9 ± 0.8
NNC(=C=C(N)C(=O)S)SS  24.4 ± 0.8
NNC(=C=C(N)C(O)=S)SS  26.3 ± 0.8
NNC1=C=C(N)C(O)(S)SS1  38.3 ± 0.8

CC1N=C(Br)C=C1Br  0.0
C/C=N\C(Br)C#CBr  50.7 ± 0.6
C=CN1/C(=C/Br)C1Br  54.1 ± 0.6
C/C=N\C=C(\Br)[C]Br  74.0 ± 0.6